Computed reactions, easiest found (gas phase, electronic energies; reactants and products apart; closed-shell steps only; machine-learned potential)

reaction, barrier, reaction energy (kJ/mol)
C=CCC(=C)COC=C -> C=CCC(=C)CCC=O | 140 ± 2 | -69 ± 2
C=CCC(=C)COC=C -> C=C=O.C=CCC(=C)C | 216 ± 2 | 14 ± 2
C=CCC(=C)COC=C -> C=COC=C1CCCC1 | 279 ± 9 | -76 ± 2
C=CCC(=C)COC=C -> C#C.C=COCC(=C)C | 303 ± 2 | 155 ± 2
C=CCC(=C)COC=C -> C#C.C=CCC(=C)CO | 346 ± 2 | 141 ± 2
CC(C#CC=O)(CC=O)NN -> C=COC(=C=C(C)NN)C=O | 191 ± 3 | 37 ± 3
CC(C#CC=O)(CC=O)NN -> NNC1(CC=O)CC1=C=CO | 321 ± 3 | 106 ± 3
CC(C#CC=O)(CC=O)NN -> C.N/N=C(\C#CC=O)CC=O | 440 ± 3 | 27 ± 3
C=CC(=S)OCCN -> C=CC(=O)SCCN | 206 ± 2 | -46 ± 2
C=CC(=S)OCCN -> CC=C=S.NCC=O | 278 ± 9 | 97 ± 2
C=CC(=S)OCCN -> C=COC(=S)C=C.N | 294 ± 2 | 68 ± 2
C=CC(=S)OCCN -> C=CC(=S)OC.C=N | 346 ± 9 | 100 ± 2
C=C(CO/C=C/C(C)=O)C(=O)O -> C=C(CC(C=O)C(C)=O)C(=O)O | 124 ± 2 | -60 ± 2
C=C(CO/C=C/C(C)=O)C(=O)O -> C=C(COCC1CC1=O)C(=O)O | 334 ± 9 | 134 ± 2
C=C(CO/C=C/C(C)=O)C(=O)O -> C=C=CO/C=C/C(C)=O.O[C]O | 437 ± 2 | 364 ± 2
C=C=CC1CO1.N=C(N)C=C=O -> NC1=CC(=O)/C(=C/C2CO2)CN1 | 109 ± 4 | -227 ± 4
C=C=CC1CO1.N=C(N)C=C=O -> C#C[C@H](C(=O)CC(=N)N)[C@H]1CO1 | 183 ± 4 | -96 ± 4
CC[C@H]1C[C@H]2C[C@@]12CS -> CC[C@H]1C[C@@H](C)[C@]12CS2 | 237 ± 3 | -54 ± 3